Retro-[2+2] cycloaddition: 12 computed examples (gas phase, electronic energies; products apart; closed-shell steps only; from a machine-learned potential, ±0.6 kcal/mol)

(reaction energy; kcal/mol)
- CC(C)C1CON1CCCS → C=O.CC(C)/C=N/CCCS: -24.4
- C[C@@H]1NO[C@]1(Br)[C@@H](C)O → CC(O)C(=O)Br.CC=N: -34.1
- NC1(N)CSC1(F)S → C=S.NC(N)=C(F)S: 27.9
- CC1(C)OCC1=C=N → C=C=C=N.CC(C)=O: 13.4
- O=C=C(Cl)C1=NCC1Br → C=CBr.N#CC(Cl)=C=O: 8.2
- C/N=N/C1(Cl)CCS1 → C/N=N/C(=S)Cl.C=C: 27.4
- CP1CO[Si]1(C)N → C/P=[Si](/C)N.C=O: 61.9
- CP1OCC1(C)S → C/P=C(\C)S.C=O: 31.9
- CB[C@@H]1CS[C@]1(C)CF → C=CBC.CC(=S)CF: 23.6
- CC(F)C1(C)COC1 → C=C(C)C(C)F.C=O: 9.5
- C=C1[C@@H](C)C[C@]1(N)OC → C=C(N)OC.C=C=CC: 28.0
- OP(F)C1=COC1 → C#CP(O)F.C=O: 20.6